Calculated barriers (gas phase, electronic energies; relative to separate molecules; closed-shell steps only; machine-learned potential)

CC1CCN1[NH2:1].O=[c:2]1c([SiH3])co[o:3]1 → CC1CCN1[NH:1][C:2](=O)/C([SiH3])=C\O[OH:3] (two become one): broken N1–H4, C2–O3; formed N1–C2, H4–O3; Ea = 134 ± 4 kJ/mol

* * *

N#C/[CH:1]=[N:2]/[NH2:3] → N#C[C:1]#[N:2].[NH3:3] (loss of ammonia): broken C1–H4, N2–N3; formed N3–H4; Ea = 239 ± 1 kJ/mol

* * *

CC(CF)(CC(=[CH2:1])[CH3:2])[CH:3]=[O:4] → C[C@]1(CF)CC(=[CH2:2])[CH2:1][C@@H:3]1[OH:4] (rearrangement): broken C2–H5; formed C1–C3, O4–H5; Ea = 177 ± 3 kJ/mol

CC(=[CH2:1])[CH2:2][C:3](C)(C=[O:4])CF → CC([CH2:1][O:4]/C=[C:3](\C)CF)=[CH2:2] ([3,3] sigmatropic shift): broken C2–C3; formed C1–O4; Ea = 206 ± 3 kJ/mol

CC(CF)(C[C:2](C)=[CH2:1])[CH:3]=[O:4] → C[C@]1(CF)C[C@:2]2(C)[CH2:1][C@H:3]1[O:4]2 (rearrangement): formed C1–C3, C2–O4; Ea = 243 ± 9 kJ/mol

CC(=[CH2:1])[CH2:2]C(C)(CF)[CH:3]=[O:4] → CC1=[CH:2][C@](C)(CF)[C@H:3]([OH:4])[CH2:1]1 (rearrangement): broken C2–H5; formed C1–C3, O4–H5; Ea = 248 ± 3 kJ/mol

CC(=[CH2:1])[CH2:2]C(C)(CF)[CH:3]=[O:4] → CC1=[CH:2]C(C)(CF)[CH2:3][O:4][CH2:1]1 (rearrangement): broken C2–H5; formed C1–O4, C3–H5; Ea = 300 ± 3 kJ/mol

C[C:2](CC(C=O)(CF)[CH3:3])=[CH2:1] → C[C@H:2]1C[C@@](C=O)(CF)[CH2:3][CH2:1]1 (rearrangement): broken C3–H4; formed C1–C3, C2–H4; Ea = 444 ± 3 kJ/mol

* * *

CC(C)=[C:4]=C([C:1](C)=[O:2])[SH:3] → CC(C)=[C:4]1C(=[S:3])[C:1]1(C)[OH:2] (rearrangement): broken S3–H5; formed C1–C4, O2–H5; Ea = 149 ± 3 kJ/mol

CC(=O)C([SH:1])=[C:2]=[C:3](C)C → CC(=O)C1=[C:2]([CH:3](C)C)[S:1]1 (rearrangement): broken S1–H4; formed S1–C2, C3–H4; Ea = 252 ± 3 kJ/mol

CC(C)=C=C(S)C([CH3:1])=[O:2] → CC(C)=C=C(S)C(=[CH2:1])[OH:2] ([1,3] hydrogen shift): broken C1–H3; formed O2–H3; Ea = 302 ± 3 kJ/mol

* * *

Nc1ccc(CC([O-])=[NH:1])[cH:2]c1 → NC1=C[CH:2]2C(=C[CH-]1)CC(=O)[NH:1]2 (ring closure (ring of 5)): formed N1–C2; Ea = 127 ± 3 kJ/mol

N=[C:2]([O-])[CH2:1]c1ccc(N)cc1 → N=[C:2]=O.Nc1ccc([CH2-:1])cc1 (dissociation): broken C1–C2; Ea = 190 ± 3 kJ/mol

Nc1ccc([CH2:1]C([O-])=[NH:2])cc1 → Nc1ccc(/[CH:1]=C(\[O-])[NH2:2])cc1 ([1,3] hydrogen shift): broken C1–H3; formed N2–H3; Ea = 197 ± 3 kJ/mol

Nc1cc[c:3]([CH2:1]C([O-])=[NH:2])cc1 → Nc1cc[c:3]([NH:2]C([O-])=[CH2:1])cc1 ([1,3] shift of a group): broken C1–C3; formed N2–C3; Ea = 229 ± 3 kJ/mol

N[c:2]1ccc(CC([O-])=[NH:1])cc1 → N[C:2]12C=C[C-](C=C1)CC(=O)[NH:1]2 (ring closure (ring of 7)): formed N1–C2; Ea = 277 ± 3 kJ/mol

* * *

C=N/N=[C:2](/C=[CH2:1])[O:3]C#[C:4]C → C=NN=[C:2]=C[CH2:1][C:4](C)=C=[O:3] ([3,3] sigmatropic shift): broken C2–O3; formed C1–C4; Ea = 126 ± 3 kJ/mol

C=N/N=[C:2](/[CH:1]=C)[O:3]C#[C:4]C → C=NN=[C:2]=[C:1]=C.C[CH:4]=C=[O:3] (fragmentation): broken C1–H5, C2–O3; formed C4–H5; Ea = 229 ± 3 kJ/mol

C=C/[C:1](=[N:2]/[N:3]=C)[O:4]C#[C:5]C → C=C[C:1]#[N:2].C=[N:3][C:5](C)=C=[O:4] (fragmentation): broken C1–O4, N2–N3; formed N3–C5; Ea = 260 ± 9 kJ/mol